Computed reactions, easiest found (gas phase, no zero-point energy; products apart; from a machine-learned potential, ±0.6 kcal/mol)

reaction, reaction energy, barrier (kcal/mol)
CCC(=O)C(F)CC=N -> C/C=C1\O[C@H](N)C[C@@H]1F | -1.6 | 39.7
CCC(=O)C(F)CC=N -> CC/C(O)=C(\F)CC=N | 11.1 | 45.4
CCC(=O)C(F)CC=N -> CCC(=O)/C=C/C=N.F | 10.2 | 64.7
CCC(=O)C(F)CC=N -> C/C=C(\O)C(F)CC=N | 11.8 | 75.2
CCC(=O)C(F)CC=N -> CC=C=O.N=CCCF | 30.6 | 91.5
CCC(=O)C(F)CC=N -> C#N.CCC(=O)C(C)F | 8.2 | 103.2